Isomers, calculated energies in eV (gas phase, electronic energies; best shapes found)

isomer,energy
C=C1CCC(C)C1(C)C,0.00
C=C(C)C(C)(C)C(=C)C,0.70 ± 0.02
C=C(C)[C@@]1(C)CC[C@@H]1C,0.82 ± 0.02
CC1=CCC1(C)C(C)C,0.91 ± 0.02
CC1(C)[C@]2(C)CC[C@]12C,1.15 ± 0.02
C[C@@H]1C[C@H]2C(C)(C)[C@@]12C,1.16 ± 0.02

isomer,energy
C=C/N=C(/C=C(\C)Cl)OCC,0.00
C=CNC(=C=C(C)Cl)OCC,0.76 ± 0.03
CCOC1=[NH+][CH-]C/C1=C(\C)Cl,1.08 ± 0.03
CCOC#CC(C)(Cl)CC=N,1.16 ± 0.03